Calculated reactions (gas phase, electronic energies; relative to separate molecules; closed-shell steps only; machine-learned potential)

# O=C=CCO
  C=CC(=O)O   barrier 196 ± 1 kJ/mol
  C#CO.C=O   barrier 233 ± 1 kJ/mol
  O=C/C=C/O   barrier 233 ± 1 kJ/mol
  C=C=O.C=O   barrier 263 ± 1 kJ/mol
  C=C=C=O.O   barrier 271 ± 1 kJ/mol
  O=C1CCO1   barrier 278 ± 1 kJ/mol
  OC1=CCO1   barrier 311 ± 1 kJ/mol

---

# C=NC(C)C.CC(N)CPO
  CC(C)NCNC(C)CPO   barrier 196 ± 3 kJ/mol

---

# CC(Br)[S+](C)C(C)(C)C
  CC(C)C[S+](C)C(C)Br   barrier 179 ± 3 kJ/mol
  C.C[S+]1C(C)(C)C1(C)Br   barrier 430 ± 9 kJ/mol
  CC(Br)C(C)(C)[S+](C)C   barrier 474 ± 3 kJ/mol

---

# SC1=NOCC2CP12
  S=C1NOCC2CP12   barrier 117 ± 2 kJ/mol
  C=CC/P=C(/S)N=O   barrier 199 ± 9 kJ/mol

---

# CN(C)CC=C=O
  CN(C)/C=C/C=O   barrier 204 ± 2 kJ/mol
  C[NH+](C)CC#C[O-]   barrier 209 ± 2 kJ/mol
  CN1CCC(=O)C1   barrier 278 ± 2 kJ/mol
  CN1CC=C(O)C1   barrier 322 ± 2 kJ/mol
  CN(C)CC#CO   barrier 385 ± 2 kJ/mol

---

# C=C(C)C(O)C(=O)OC
  C=C(C)[C@@H]1O[C@]1(O)OC   barrier 233 ± 2 kJ/mol
  C=C(C)C=O.CO.[C-]#[O+]   barrier 250 ± 2 kJ/mol
  C=C1C[C@@](O)(OC)[C@H]1O   barrier 323 ± 2 kJ/mol
  C=C=C.CO/C(O)=C\O   barrier 342 ± 2 kJ/mol
  C=C(C)C(O)[C]O.C=O   barrier 457 ± 2 kJ/mol

---

# CC[C@@H](OC)[C@H](C)S
  CC=S.CCCOC   barrier 320 ± 2 kJ/mol

---

# C=CC(=C)C.O=C=CCCCl
  C=C[C@@]1(C)CC(=O)[C@@H]1CCCl   barrier 72 ± 4 kJ/mol
  C=C(C)[C@@H]1CC(=O)[C@@H]1CCCl   barrier 76 ± 4 kJ/mol
  CC1=CCC(CCCl)C(=O)C1   barrier 139 ± 3 kJ/mol
  C=CC(C)(C)C(=O)/C=C/CCl   barrier 177 ± 3 kJ/mol